Substituent effects on [R]C=C with phenol (addition), computed (gas phase, electronic energies; relative to separate molecules; lowest routes found; machine-learned potential)

R = bromo: C=CBr.Oc1ccccc1 → C[C@@H](Br)[C@@H]1C=CC=CC1=O

R,barrier / kcal/mol,reaction energy / kcal/mol
phenoxy,30.1 ± 0.7,-6.5 ± 0.7
methylthio,33.6 ± 0.8,-2.9 ± 0.8
propynyl,33.9 ± 0.5,-4.5 ± 0.5
H,34.2 ± 0.4,-8.1 ± 0.4
bromo,35.9 ± 0.7,-9.8 ± 0.7
trifluoromethyl,36.5 ± 0.9,-8.5 ± 0.9
2-hydroxyethyl,37.5 ± 0.5,-4.3 ± 0.5